[3,3] sigmatropic shift, calculated (gas phase, electronic energies; closed-shell steps only; ±0.6 kcal/mol)

(barrier; kcal/mol)
C=C(O)OC(=C=S)CC → CCC#CSCC(=O)O: 17
C=COC(/C=C\C)ON → CC(/C=C\ON)CC=O: 30
C#C/C=C/C(C=O)CC=C → C#CC(/C=C/C=O)CC=C: 32
C#CCC(C=O)/C=C/Br → C=C=CC(Br)/C=C/C=O: 34
C=C=C(C=C)OC(=C)C → C=C=C=CCCC(C)=O: 39
C=C(C)N1OCSCC1C=O → C/C1=N/OCSC/C=C/OC1: 40
CC/C=C/C(C=O)OC(C)=O → CCC(/C=C/C=O)OC(C)=O: 42
C=N[C@]1(F)CC(=O)[C@H]1C → C/C=C1\CC(F)=NCO1: 44
C=CCCC(=O)Br → C=CCOC(=C)Br: 51
C#CCC(C=O)/C=C\N → C=C=CO/C=C/C=C\N: 52
C=C(C)C(Br)CC(=O)O → C=C(O)OC/C(C)=C\Br: 63
C=C1CC(=C)C(=N)S1 → N=C=C1CCC(=S)C1: 68